Computed barriers and reaction energies (electronic energies, gas phase; reactants and products apart; closed-shell steps only)

reactant: CC[NH:3]N=[O:4].ClC1(Cl)C[C:2]1=[CH2:1]
product: CC/[N:3]=N/[O:4][CH2:1][CH:2]1CC1(Cl)Cl
bonds: broken N3-H5; formed C1-O4, C2-H5
barrier: 144 ± 3 kJ/mol
reaction energy: -113 ± 3 kJ/mol

reactant: CC[NH:3]N=[O:4].ClC1(Cl)C[C:2]1=[CH2:1]
product: CC/[N:3]=N\[O:4][CH2:1][CH:2]1CC1(Cl)Cl
bonds: broken N3-H5; formed C1-O4, C2-H5
barrier: 202 ± 3 kJ/mol
reaction energy: -115 ± 3 kJ/mol

reactant: CC[NH:3][N:4]=O.ClC1(Cl)C[C:2]1=[CH2:1]
product: CC[NH:3][CH2:1][C:2]1([N:4]=O)CC1(Cl)Cl
bonds: broken N3-N4; formed C1-N3, C2-N4
barrier: 207 ± 3 kJ/mol
reaction energy: -90 ± 3 kJ/mol

reactant: CC[NH:3]N=[O:4].ClC1(Cl)C[C:2]1=[CH2:1]
product: CC/[N:3]=N/[O:4][C:2]1([CH3:1])CC1(Cl)Cl
bonds: broken N3-H5; formed C1-H5, C2-O4
barrier: 211 ± 3 kJ/mol
reaction energy: -122 ± 3 kJ/mol

reactant: CCN[N:3]=[O:4].ClC1(Cl)C(=[CH2:1])[CH2:2]1
product: CCN[N:3]([CH2:1]C1=[CH:2]C1(Cl)Cl)[OH:4]
bonds: broken C2-H5; formed C1-N3, H5-O4
barrier: 215 ± 3 kJ/mol
reaction energy: 15 ± 3 kJ/mol

reactant: C[CH:1](C)[CH+:2]c1ccc(Cl)cc1
product: C[C+:1](C)[CH2:2]c1ccc(Cl)cc1
bonds: broken C1-H3; formed C2-H3
barrier: 74 ± 3 kJ/mol
reaction energy: 16 ± 3 kJ/mol

reactant: C[CH:2]([CH3:1])[CH+:3]c1ccc(Cl)cc1
product: C[CH+:2][CH2:1][CH2:3]c1ccc(Cl)cc1
bonds: broken C1-H4, C2-C3; formed C1-C3, C3-H4
barrier: 126 ± 3 kJ/mol
reaction energy: 90 ± 3 kJ/mol

reactant: CS(=O)[CH2:1][N:2]=[C:3]=O.C[S+:5](C)[CH2-:4]
product: CS(=O)[CH2:1][C:3](=O)[N:2]=[CH2:4].C[S:5]C
bonds: broken C1-N2, C4-S5; formed C1-C3, N2-C4
barrier: 249 ± 3 kJ/mol
reaction energy: -156 ± 3 kJ/mol

reactant: FP1C[CH:4]=C[CH:3]1[CH:2]=[NH:1]
product: FP1C[CH2:4]C=[CH:3]1.[N:1]#[CH:2]
bonds: broken N1-H5, C2-C3; formed C4-H5
barrier: 181 ± 2 kJ/mol
reaction energy: 36 ± 2 kJ/mol

reactant: N=C[CH:1]1C=CC[P:2]1[F:3]
product: N=C[C:1]1=[P:2]CC=C1.[FH:3]
bonds: broken C1-H4, P2-F3; formed F3-H4
barrier: 245 ± 2 kJ/mol
reaction energy: 108 ± 2 kJ/mol

reactant: F[P:4]1[CH:2](C=[NH:1])C=C[CH2:3]1
product: F\[P:4]=[CH:3]/C=C\[CH:2]=C/[NH2:1]
bonds: broken C2-P4, C3-H5; formed N1-H5
barrier: 263 ± 3 kJ/mol
reaction energy: 52 ± 2 kJ/mol

reactant: FP1C[CH:3]=[CH:2]C1C=[NH:1]
product: FP1C[C@@H:3]2[N:1]=C[C@H]1[CH2:2]2
bonds: broken N1-H4; formed N1-C3, C2-H4
barrier: 361 ± 2 kJ/mol
reaction energy: -41 ± 2 kJ/mol

reactant: FP1C[CH:3]=[CH:2]C1C=[NH:1]
product: FP1C[CH2:3][C@H:2]2[C@@H]1C=[N:1]2
bonds: broken N1-H4; formed N1-C2, C3-H4
barrier: 374 ± 2 kJ/mol
reaction energy: 30 ± 2 kJ/mol

reactant: FP1CC=C[CH:3]1[CH:2]=[NH:1]
product: FP1CC=C[CH2:3]1.[N:1]#[CH:2]
bonds: broken N1-H4, C2-C3; formed C3-H4
barrier: 402 ± 3 kJ/mol
reaction energy: 35 ± 2 kJ/mol

reactant: CB([CH2:1]C)[C:2]#CN(C)C
product: C/[B-](=[CH:1]/C)[CH:2]=C=[N+](C)C
bonds: broken C1-H3; formed C2-H3
barrier: 262 ± 3 kJ/mol
reaction energy: 171 ± 3 kJ/mol

reactant: CN(C)C#[C:3][B:2](C)C[CH3:1]
product: C[N+](C)=C=[CH:3][B-:2]1(C)C[CH2:1]1
bonds: broken C1-H4; formed C1-B2, C3-H4
barrier: 268 ± 9 kJ/mol
reaction energy: 165 ± 3 kJ/mol

reactant: CCB(C)[C:1]#CN(C)[CH3:2]
product: CCB(C)/[CH:1]=[C-]/[N+](C)=[CH2:2]
bonds: broken C2-H3; formed C1-H3
barrier: 278 ± 3 kJ/mol
reaction energy: 165 ± 3 kJ/mol

reactant: CCB([CH3:1])[C:2]#CN(C)C
product: CC[B-](=[CH2:1])[CH:2]=C=[N+](C)C
bonds: broken C1-H3; formed C2-H3
barrier: 278 ± 3 kJ/mol
reaction energy: 168 ± 3 kJ/mol

reactant: CB(C[CH3:1])[C:2]#[C:3]N(C)C
product: CB1C[CH2:1][C:3](N(C)C)=[CH:2]1
bonds: broken C1-H4; formed C1-C3, C2-H4
barrier: 351 ± 3 kJ/mol
reaction energy: -138 ± 3 kJ/mol

reactant: C[S+](C)[CH2-:2].FC(F)(F)c1ccc(CC#[N:1])cc1
product: C[S+](C)[CH-:2][NH:1][C]Cc1ccc(C(F)(F)F)cc1
bonds: broken C2-H3; formed N1-C2, N1-H3
barrier: 393 ± 5 kJ/mol
reaction energy: 131 ± 5 kJ/mol